Calculated relative energies of isomers, kcal/mol (gas phase, electronic energies; best shapes found; ±0.7 kcal/mol)

C[C@H]1CC(=O)[C@H](NN)[C@H](N)C1  0.0
CC(CCN)CC(=O)/C=N/N  12.2
C=CC[C@@H](N)[C@@H](NN)C(=C)O  30.4

CCC1(CC)CC=NC1  0.0
C/C=C(/CC)C/C=N\C  21.2
C=C[C@]1(CC)C[C@@H]1NC  33.3